Calculated relative energies of isomers, kcal/mol (gas phase, electronic energies; best shapes found)

CP1CC1/C=C\NB(O)O < CP(C)/C=C/C=N/B(O)O < CP(C)C=C=CNB(O)O
0.0, 1.9 ± 0.7, 10.6 ± 0.7

---

CC(C)=N/C=C\CCl < C/C=N\C=C/C(C)Cl < CC(C)/N=C\C=C/Cl
0.0, 3.2 ± 0.6, 6.1 ± 0.6

---

C=C1CNSC1=O < C=C(C=N)C(O)=S < O=C=C1CNSC1 < CC12CN1SC2=O < CC1=C([O-])[S+]=NC1 < C1NSC2=C1CO2 < C=C(C#[O+])CN[S-]
0.0, 0.4 ± 0.5, 13.3 ± 0.5, 19.9 ± 0.5, 28.9 ± 2.1, 52.6 ± 0.5, 56.2 ± 2.1

---

CC1=NN=NC1=[SiH2-]Cl < CC#C[SiH2-](Cl)N=[N+]=[N-] < CC#C[SiH-](Cl)=N[NH+]=[N-]
0.0, 36.3 ± 0.7, 68.3 ± 0.7